Calculated relative energies of isomers, kcal/mol (electronic energies, gas phase; best shapes found; from a machine-learned potential, ±0.5 kcal/mol)

| isomer | energy |
|---|---|
| C=CC(C)N=C | 0.0 |
| C/N=C1\CC1C | 14.8 |
| C#CC(C)NC | 17.6 |
| C=C1C(C)N1C | 19.4 |

---

| isomer | energy |
|---|---|
| NCC1CC(O)=CCN1 | 0.0 |
| C=NC(/C=C(\C)O)CN | 14.1 |
| C=C(O)[C@@H]1CN[C@H]1CN | 16.2 |
| C=C(O)C1CN[C-]1C[NH3+] | 91.5 |